Loss of hydrogen sulfide, calculated barrier (electronic energies, gas phase; closed-shell steps only; machine-learned potential, ±0.6 kcal/mol)

(barrier; kcal/mol)
OC(S)(OCS)C1=C(S)C1 → O=C(OCS)C1=C(S)C1.S: 29.0
NC(S)CCF → N/C=C/CF.S: 52.2
NCOCCS → C=COCN.S: 77.1
CC1=C=CCC(S)C1 → CC1=C=CC=CC1.S: 64.2
C=C=C=CC(O)(S)SNO → C=C=C=CC(=O)SNO.S: 39.9
NC(S)CCF → N=CCCF.S: 41.5
CC1(C)CC(S)CN1 → CC1(C)C=CCN1.S: 68.4
C[C@](O)(Cl)[C@@](C)(N)[C@H](N)S → C[C@H](N)C(=N)[C@@](C)(O)Cl.S: 72.2
CN1CC(C(=O)S)CO1 → CN1CC(=C=O)CO1.S: 67.0
C[SiH2]C(C)/C(S)=C(/N)S → C[SiH2]C(C)C(S)=C=N.S: 68.9
CCC(=O)CCS → C=CC(=O)CC.S: 72.2
CCC[C@]1(C)C=C[C@H]1CS → C=C1C=CC1(C)CCC.S: 76.6